[1,4] hydrogen shift, calculated (electronic energies, gas phase; closed-shell steps only)

barrier, reaction energy in kJ/mol
C=C(N)P(S)COC(C)CN → CC(N)=P(=S)COC(C)CN: 101 ± 3, -2 ± 3
CPNC#CN → C/P=[NH+]/[C-]=C/N: 156 ± 2, +67 ± 2
CSCC#[NH+] → C[SH+]CC#N: 194 ± 2, +15 ± 2
O=C1C[SiH2]COC1=S → [OH+]=C1C[SiH-]COC1=S: 255 ± 2, +182 ± 2
CN(C)CC#[NH+] → C[NH+](C)CC#N: 187 ± 2, -102 ± 2
COC(O)C(=C=O)N(C)C → C=[N+](C)/C(=C/[O-])C(O)OC: 153 ± 3, +39 ± 3